Lowest calculated barriers found (gas phase, no zero-point energy; relative to separate molecules; ±0.8 kcal/mol)

reaction, barrier, reaction energy (kcal/mol)
CC1=C(Cl)P1C.C[Si]1(O)CC1=S>>C[C@H]1P(C)[C@]1(Cl)SC1=C[Si@]1(C)O  21.2  -45.7